Computed reactions, easiest found (gas phase, no zero-point energy; products apart; machine-learned potential, ±3 kJ/mol)

# CC1(SC=O)CN=C/C1=C/N

| product | barrier (kJ/mol) | reaction energy (kJ/mol) | kind |
|---|---|---|---|
| CC1=C(C=N)C=NC1.OC=S | 92 | 98 |  |
| CC1=C(C=N)C=NC1.O=CS | 134 | 94 |  |
| CC1(SC=O)C=NC=C1CN | 365 | 43 | [1,5] hydrogen shift |